Isomers, calculated energies in kcal/mol (gas phase, electronic energies; best shapes found; ±0.6 kcal/mol)

| isomer | energy |
|---|---|
| C=C([S-])/C(N)=[NH+]/C=N | 0 |
| C=C1[NH+]=CNC1(N)[S-] | 13 |
| C=C1SC1(N)NC=N | 18 |